Calculated start, saddle point and product (gas phase, electronic energies; machine-learned potential, ±2 kJ/mol)

CC1(N)C=CN1 → C/C(N)=C\C=N (ring opening)

Reactant (Å):
C 0.217 -1.416 -0.487
C -0.242 -0.005 -0.199
N -1.233 0.402 -1.150
C -0.575 0.310 1.248
C 0.544 1.041 1.349
N 0.945 0.955 -0.021
H 0.952 -1.732 0.252
H -0.630 -2.098 -0.457
H 0.666 -1.472 -1.480
H -1.448 1.382 -1.018
H -0.887 0.289 -2.094
H -1.427 0.102 1.872
H 1.050 1.598 2.122
H 1.856 0.530 -0.169

Transition state (Å), 64 kJ/mol above it:
C 0.228 -1.378 -0.549
C -0.447 -0.077 -0.220
N -1.374 0.304 -1.122
C -0.557 0.415 1.149
C 0.686 0.955 1.318
N 1.260 1.018 0.092
H 0.988 -1.602 0.191
H -0.521 -2.174 -0.539
H 0.686 -1.346 -1.537
H -1.796 1.207 -1.008
H -1.338 -0.060 -2.058
H -1.472 0.513 1.711
H 1.174 1.263 2.238
H 2.268 0.849 0.103

Product (Å), at -87 kJ/mol:
C 0.226 -1.065 -1.046
C -0.682 -0.151 -0.289
N -2.012 -0.256 -0.649
C -0.300 0.686 0.705
C 1.030 0.862 1.258
N 2.117 0.373 0.779
H 1.163 -1.204 -0.520
H -0.271 -2.022 -1.208
H 0.455 -0.630 -2.020
H -2.617 0.497 -0.372
H -2.192 -0.604 -1.574
H -1.073 1.282 1.178
H 1.045 1.482 2.159
H 2.899 0.641 1.368

Changing bonds at start, saddle and product (Å; atoms numbered as listed): C2–N6 1.54, 2.05, 3.04


O=C1SC23C=[NH+]S[B-]12C3 → N=CC(=S)C[B-](=S)C#[O+]

Reactant (Å):
O 1.136 -3.027 -0.097
C 0.632 -1.988 0.173
S -1.148 -1.749 0.856
C -0.696 -0.047 0.502
C -1.167 0.688 -0.599
N -0.276 1.217 -1.427
S 1.344 0.639 -1.397
B 0.934 -0.423 0.101
C 0.488 0.402 1.336
H -2.211 0.794 -0.873
H -0.537 1.895 -2.128
H 0.706 1.463 1.316
H 0.447 -0.040 2.321

Transition state (Å), 43 kJ/mol above it:
O 1.401 -3.008 -0.040
C 0.866 -1.966 0.072
S -1.007 -1.828 0.656
C -0.858 -0.065 0.644
C -1.345 0.700 -0.397
N -0.487 1.660 -0.842
S 1.140 0.536 -1.590
B 1.110 -0.393 -0.113
C 0.464 0.314 1.175
H -2.195 0.377 -0.984
H -0.803 2.066 -1.718
H 0.648 1.382 1.196
H 0.709 -0.199 2.100

Product (Å), at -86 kJ/mol:
O 1.666 -3.175 -0.584
C 1.519 -2.072 -0.375
S -1.373 -1.675 0.815
C -0.810 -0.176 0.495
C -1.728 0.804 -0.131
N -1.342 2.000 -0.348
S 2.760 -0.097 -1.412
B 1.563 -0.491 -0.275
C 0.599 0.243 0.743
H -2.718 0.417 -0.372
H -2.085 2.542 -0.784
H 0.707 1.319 0.631
H 0.885 -0.060 1.753

Changing bonds at start, saddle and product (Å; atoms numbered as listed): C2–S3 1.92, 1.97, 3.15; C4–B8 1.72, 2.13, 2.52; N6–S7 1.72, 2.11, 4.73


CC1=NC(C=O)C=C1 → CC1=CC(C=O)C=N1 ([1,5] shift of a group)

Reactant (Å):
C 1.552 -1.149 1.436
C 0.475 -0.570 0.588
N 0.373 -0.815 -0.675
C -0.769 -0.057 -1.165
C -0.254 1.014 -2.117
O -0.805 1.325 -3.141
C -1.361 0.628 0.033
C -0.582 0.326 1.084
H 2.146 -0.357 1.892
H 1.120 -1.738 2.245
H 2.197 -1.782 0.835
H -1.468 -0.692 -1.706
H 0.668 1.512 -1.774
H -2.232 1.264 0.007
H -0.693 0.659 2.103

Transition state (Å), 83 kJ/mol above it:
C 1.477 -1.739 0.244
C 0.317 -0.812 0.097
N -0.265 -0.622 -1.109
C -1.256 0.276 -0.916
C -0.318 1.853 -0.564
O -0.723 2.936 -0.812
C -1.317 0.682 0.468
C -0.296 -0.054 1.102
H 2.150 -1.639 -0.604
H 2.026 -1.541 1.162
H 1.129 -2.771 0.271
H -1.943 0.550 -1.701
H 0.713 1.467 -0.508
H -2.072 1.305 0.916
H 0.005 0.019 2.133

Product (Å), at 14 kJ/mol:
C 1.294 -2.048 0.349
C 0.344 -0.934 0.101
N -0.349 -0.903 -1.150
C -1.117 0.127 -1.118
C -0.410 2.289 -0.192
O -0.968 3.339 0.002
C -1.001 0.932 0.148
C -0.013 0.093 0.893
H 2.073 -2.054 -0.412
H 1.754 -1.960 1.330
H 0.773 -3.002 0.286
H -1.754 0.391 -1.952
H 0.598 2.244 -0.640
H -1.957 1.088 0.649
H 0.361 0.307 1.882

Changing bonds at start, saddle and product (Å; atoms numbered as listed): C4–C5 1.52, 1.87, 2.46; C5–C7 2.45, 1.85, 1.52